Calculated reactions and barriers (gas phase, no zero-point energy; reactants and products apart; ±3 kJ/mol)

CC/C(=N/C)[CH:1]1[O:2][CH2:3][N:4]1C → CCC(=N/C)/[CH:1]=[N:4]\C.[O:2]=[CH2:3] (retro-[2+2] cycloaddition): broken C1-O2, C3-N4; barrier 152 kJ/mol   ΔE 13 kJ/mol

CC/C(=N/C)[CH:1]1[O:2][CH2:3][N:4]1C → CCC(=N/C)/[CH:1]=[N:4]/C.[O:2]=[CH2:3] (retro-[2+2] cycloaddition): broken C1-O2, C3-N4; barrier 160 kJ/mol   ΔE 1 kJ/mol

CC/C(=N/C)[CH:1]1[O:2][CH2:3][N:4]1C → CC/C(=N/C)[CH:1]=[O:2].C[N:4]=[CH2:3] (retro-[2+2] cycloaddition): broken C1-N4, O2-C3; barrier 167 kJ/mol   ΔE 2 kJ/mol

CC/C(=N/[CH3:1])[CH:2]1OC[N:3]1C → CC/C(N=[CH2:1])=[CH:2]\OC[NH:3]C (rearrangement): broken C1-H4, C2-N3; formed N3-H4; barrier 264 kJ/mol   ΔE -37 kJ/mol

CC/C(=N/[CH3:1])[CH:2]1N(C)C[O:3]1 → CC/C(N=[CH2:1])=[CH:2]/N(C)C[OH:3] (rearrangement): broken C1-H4, C2-O3; formed O3-H4; barrier 268 kJ/mol   ΔE -78 kJ/mol

CC/C(=N/[CH3:1])[CH:2]1N(C)C[O:3]1 → CC/C(N=[CH2:1])=[CH:2]\N(C)C[OH:3] (rearrangement): broken C1-H4, C2-O3; formed O3-H4; barrier 286 kJ/mol   ΔE -44 kJ/mol


C[C:2](C(=O)Br)=[CH2:1].OC(F)[CH2:4]C=[O:3] → C[C@@H:2](C(=O)Br)[CH2:1][O:3]/C=[CH:4]/[C@H](O)F (addition): broken C4-H5; formed C1-O3, C2-H5; barrier 179 kJ/mol   ΔE -17 kJ/mol

CC(C(Br)=[O:2])=[CH2:1].O=[CH:3]CC(O)F → C/C(=C(\Br)[OH:2])[CH2:1][C:3](=O)CC(O)F (addition): broken C3-H4; formed C1-C3, O2-H4; barrier 204 kJ/mol   ΔE -52 kJ/mol

C[C:2](C(=O)Br)=[CH2:1].O=CCC(F)[OH:3] → C[C@H:2](C(=O)Br)[CH2:1][O:3][C@@H](F)CC=O (addition): broken O3-H4; formed C1-O3, C2-H4; barrier 226 kJ/mol   ΔE -51 kJ/mol